Loss of propene, calculated barrier (electronic energies, gas phase; closed-shell steps only; machine-learned potential)

(barrier; kcal/mol)
- C=C=NCCC → C=CC.CC#N: 40.1 ± 0.5
- C=CC[SiH](C)C(=C)C → C=CC.C=[SiH]C(=C)C: 59.0 ± 0.6
- C=CC(F)C(C)C → C/C=C/F.C=CC: 62.4 ± 0.5
- COCC(C)P → C=CC.COP: 62.7 ± 0.4
- CCC1=C(CC(C)C)CC=C1 → C=C1CC=CC1CC.C=CC: 63.9 ± 0.5
- CC(C)C=C=N → C#CN.C=CC: 66.0 ± 0.4
- C=NC(P)(NS)C(=C)C → C=CC.C=N/C(P)=N\S: 72.4 ± 2.1
- C=CCC(C)(O)P(C)N=N → C=CC.CC(=O)P(C)N=N: 92.4 ± 0.7